Computed reactant, transition state and product (electronic energies, gas phase; ±0.5 kcal/mol)

NO/C(O)=N/CCl → C=NC(=O)ON.Cl (loss of hydrogen chloride)

12
reactant, positions in Å
N -2.3 0.8 0.8
O -1.6 -0.5 0.9
C -0.4 -0.5 0.4
O 0.2 -1.7 0.7
N 0.1 0.5 -0.2
C 1.5 0.5 -0.5
Cl 2.1 -0.9 -1.6
H -3.1 0.5 0.2
H -1.7 1.3 0.2
H 1.0 -1.8 0.1
H 2.1 0.5 0.3
H 1.7 1.4 -1.1

12
transition state, 15.0 kcal/mol above the reactant
N -2.2 0.8 0.8
O -1.6 -0.5 0.8
C -0.4 -0.5 0.3
O 0.2 -1.6 0.4
N 0.1 0.5 -0.4
C 1.3 0.8 -0.3
Cl 2.5 -1.3 -1.2
H -3.2 0.5 0.9
H -2.0 1.1 -0.2
H 1.2 -1.6 -0.3
H 2.0 0.5 0.5
H 1.8 1.5 -1.1

12
product, +4.0 kcal/mol relative to the reactant
N -2.1 0.9 0.6
O -1.7 -0.5 0.5
C -0.4 -0.6 0.1
O 0.1 -1.7 0.1
N 0.1 0.5 -0.6
C 1.2 1.0 -0.2
Cl 3.0 -1.8 -1.1
H -2.8 0.8 1.4
H -2.7 1.0 -0.2
H 1.8 -1.9 -0.6
H 1.7 0.6 0.7
H 1.6 1.8 -0.7

Changing bonds at start, saddle and product (Å; atoms numbered as listed): O4-H10 0.97, 1.13, 1.85; C6-Cl7 1.84, 2.56, 3.45; Cl7-H10 2.21, 1.63, 1.30


CN(C=N)C(=S)Cl → C#N.C/N=C(/S)Cl (loss of hydrogen cyanide)

12
reactant, positions in Å
C -1.1 -1.0 -0.2
N -0.0 0.0 0.1
C 0.9 0.2 -1.0
N 1.8 1.0 -1.1
C 0.0 0.7 1.3
S 1.1 1.8 1.8
Cl -1.2 0.2 2.4
H -1.0 -1.8 0.6
H -2.1 -0.6 -0.1
H -0.9 -1.4 -1.2
H 0.6 -0.4 -1.8
H 2.0 1.6 -0.3

12
transition state, 31.5 kcal/mol above the reactant
C 0.7 -0.5 -1.3
N 0.1 0.1 -0.1
C -1.4 -0.9 0.6
N -1.9 -0.5 1.6
C 0.5 1.2 0.4
S -0.2 1.9 1.8
Cl 1.8 2.1 -0.3
H 1.8 -0.7 -1.1
H 0.2 -1.4 -1.6
H 0.6 0.2 -2.2
H -1.3 -1.7 -0.1
H -1.2 0.7 1.9

12
product, +8.7 kcal/mol relative to the reactant
C 0.8 -0.5 -1.4
N 0.3 0.1 -0.3
C -2.2 -1.3 1.2
N -3.1 -1.7 1.8
C 0.8 1.2 0.1
S 0.3 2.2 1.5
Cl 2.1 2.0 -0.7
H 1.8 -0.8 -1.3
H 0.2 -1.4 -1.6
H 0.7 0.1 -2.3
H -1.3 -0.8 0.7
H -0.7 1.3 1.9

Changing bonds at start, saddle and product (Å; atoms numbered as listed): N2-C3 1.43, 1.90, 3.17; N4-H12 1.02, 1.38, 3.81; S6-H12 2.24, 1.53, 1.34